Easiest reactions found, calculated (gas phase, electronic energies; relative to the pair in contact; products in contact; closed-shell steps only)

**C=C([O-])OC(=O)CCl.N**
* C=C([O-])O.NC(=O)CCl, activation energy 95 ± 3 kJ/mol, ΔE = -48 ± 3 kJ/mol
* C=C(N)O.O=C([O-])CCl, activation energy 256 ± 3 kJ/mol, ΔE = -93 ± 3 kJ/mol

**CC#[N+]C=O.O**
* CC#N.OC=[OH+], activation energy 156 ± 2 kJ/mol, ΔE = -68 ± 2 kJ/mol
* C[OH2+].[C-]#[N+]C=O, activation energy 349 ± 2 kJ/mol, ΔE = +111 ± 2 kJ/mol

**C=[N+]([O-])[O-].CN(C)/C=C/c1ccc(F)cc1**
* C/N=C\C(C[N+](=O)[O-])c1ccc(F)cc1.[CH3-], activation energy 290 ± 10 kJ/mol, ΔE = +245 ± 10 kJ/mol